Retro-[2+1] cycloaddition, calculated (gas phase, no zero-point energy; products apart; from a machine-learned potential, ±2 kJ/mol)

reaction energy, barrier in kJ/mol
- CSC1(O)SC1=O → CSC(O)=S.[C-]#[O+]: -73, 84
- C=C(S)C1(N)CC1=O → C=C(N)C(=C)S.[C-]#[O+]: -102, 113
- C[C@H]1C(=O)[C@@]1(C)C#N → C/C=C(/C)C#N.[C-]#[O+]: -96, 103
- C=C(S)C1=NC1=O → C=C(S)C#N.[C-]#[O+]: -118, 62